Loss of ethylene, calculated reaction energy and barrier (gas phase, electronic energies; products apart; closed-shell steps only; from a machine-learned potential)

reaction energy, barrier in kcal/mol
C=C(F)C(=N)OCC | C=C.C=C(F)C(N)=O | +6.5 ± 0.6 | 48.2 ± 0.6
CCSC(=C=N)CO | C=C.N=CC(=S)CO | +16.5 ± 0.6 | 53.9 ± 0.6
C=C[SiH](P)/C(C)=N/C | C/N=C(\C)[SiH]=P.C=C | +30.9 ± 0.6 | 55.4 ± 2.1
CC(=O)CCBr | C=C.CC(=O)Br | +21.6 ± 0.4 | 56.0 ± 0.4
C=CC(C)(CC)C(=O)CC | C=C.C=C/C(C)=C(\O)CC | +33.1 ± 0.4 | 57.5 ± 0.4
OCCCBr | C=C.OCBr | +26.2 ± 0.4 | 70.6 ± 0.5
CCN(C)N(C)CO | C=C.CNN(C)CO | +19.7 ± 0.6 | 70.7 ± 0.6
CCSC(F)=C=C1C=NN1 | C=C.FC(S)=C=C1C=NN1 | +27.7 ± 0.7 | 71.3 ± 0.7
C/C(F)=C/C1=NC1C | C/C(F)=C/C#N.C=C | -8.4 ± 0.6 | 74.8 ± 0.6
CCC(=O)/C(Cl)=N/OC | C=C.CONC(Cl)=C=O | +57.5 ± 0.6 | 80.8 ± 0.6
FCCBr | C=C.FBr | +59.6 ± 0.3 | 91.7 ± 2.0
C=C(C(O)F)C(C)(C)CC | C=C.C=C(C(C)C)C(O)F | +24.4 ± 0.7 | 99.4 ± 0.7